[R]C(Br)CCC1CC1 (loss of hydrogen bromide): calculated barriers for 5 substituents R (gas phase, no zero-point energy; products apart; closed-shell steps only; lowest routes found; from a machine-learned potential, ±0.6 kcal/mol)

R = chloromethyl: ClCC(Br)CCC1CC1 → Br.ClC/C=C/CC1CC1

barrier, reaction energy (kcal/mol)
R = mercapto, 44.5, 19.7
R = hydroxymethyl, 49.5, 23.3
R = fluoro, 54.7, 22.2
R = chloromethyl, 55.5, 20.6
R = H, 58.2, 22.0